Calculated reaction energies (electronic energies, gas phase; from a machine-learned potential, ±0.03 eV)

N#CSC12NN1/C(=C/F)O2
* N#CSC(=N)N1C(=O)C1F, ΔE -2.08 eV